Hydrogen transfer between molecules: 4 computed examples (gas phase, no zero-point energy; relative to separate molecules; products in contact; machine-learned potential)

barrier, reaction energy in eV
CC(N)NC#N.N=NC(=O)F>>CC(N)N=C=[N-].[NH2+]=NC(=O)F  1.09 ± 0.03  0.57 ± 0.03
C=C/N=N\S.CC/N=C(/C)S>>C=C/N=[NH+]\S.CC/N=C(/C)[S-]  1.09 ± 0.04  1.05 ± 0.04
C=C1C=CN=N1.CNCC1CN1>>C/[NH+]=C/C1CN1.C=C1C=CN[N-]1  1.46 ± 0.09  0.96 ± 0.09
C=C(N)N(C)C.CC1C(=S)N1C>>CC(N)=[N+](C)C.CC1=C([S-])N1C  1.48 ± 0.04  0.64 ± 0.04